Calculated reaction energies (gas phase, no zero-point energy; reactants and products apart; closed-shell steps only)

CC(Cl)OC1=C=CNCO1
→ C=CCl.O=C1C=CNCO1: ΔE = -40.1 ± 0.7 kcal/mol
→ C=O.CC(Cl)OC#CC=N: ΔE = 19.3 ± 0.7 kcal/mol  (retro-[4+2] cycloaddition)
→ CC(Cl)OC=C=CNC=O: ΔE = -30.8 ± 0.7 kcal/mol
→ C=COC1=C=CNCO1.Cl: ΔE = 20.9 ± 0.7 kcal/mol  (loss of hydrogen chloride)

CC(C)SC=O
→ C=CC.OC=S: ΔE = 28.2 ± 0.4 kcal/mol  (loss of propene)
→ CC(C)OC=S: ΔE = 8.8 ± 0.4 kcal/mol  ([1,3] shift of a group)
→ CC(C)S.[C-]#[O+]: ΔE = 7.0 ± 0.4 kcal/mol  (loss of carbon monoxide)
→ CC(C)=S.[C-]#[O+].[H][H]: ΔE = 37.7 ± 0.4 kcal/mol
→ CCC.O=C=S: ΔE = -9.6 ± 0.4 kcal/mol
→ C=C(C)S.C=O: ΔE = 36.9 ± 0.4 kcal/mol  (loss of formaldehyde)

C=C(O)[C@H]1O[C@@H](C)[C@@H](C)O1
→ CC(=O)[C@H]1O[C@@H](C)[C@@H](C)O1: ΔE = -10.3 ± 0.4 kcal/mol  ([1,3] hydrogen shift)

CB[C@@H]1C=C(C)S[C@H]1C
→ CB1[C@@H]2[C@H]1[C@@H](C)S[C@H]2C: ΔE = 17.5 ± 0.6 kcal/mol
→ C/[BH-]=C1\C=C(C)[SH+]C1C: ΔE = 41.3 ± 0.6 kcal/mol  (hydrogen shift)
→ CB/C(=C/C)CC(C)=S: ΔE = 14.3 ± 0.6 kcal/mol

C=C1BNC1.N=CC1(O)CO1
→ C[C@@]1(O[C@@]2(C=N)CO2)BNC1: ΔE = -12.7 ± 0.8 kcal/mol  (addition)
→ O[C@@]1(/C=N/C[C@H]2BNC2)CO1: ΔE = -22.0 ± 0.8 kcal/mol  (addition)

CCOC1=CC1O
→ CCO[C]/C=C\O: ΔE = -3.0 ± 0.3 kcal/mol  (ring opening)
→ C=C(C=O)OCC: ΔE = -41.8 ± 0.3 kcal/mol
→ C=C.O=C1CC1O: ΔE = 5.6 ± 0.3 kcal/mol  (loss of ethylene)
→ C=C.OC1=CC1O: ΔE = 18.4 ± 0.3 kcal/mol  (loss of ethylene)

C=CC1CN(CC)CO1
→ C/C=C\CN(C=O)CC: ΔE = -20.5 ± 0.6 kcal/mol
→ C/C=C/CN(C=O)CC: ΔE = -21.0 ± 0.6 kcal/mol
→ C=C=CCN(CC)CO: ΔE = 19.2 ± 0.6 kcal/mol

CC(C)=N/C(N)=N\N
→ CC(C)/N=C(/N)N=N: ΔE = 10.2 ± 0.6 kcal/mol  ([1,5] hydrogen shift)